Isomers, calculated energies in kcal/mol (gas phase, electronic energies; best shapes found; from a machine-learned potential, ±0.5 kcal/mol)

CC(C)(CC=O)C(=O)F  0.0
C[C@@]1(C(=O)F)C[C@@H](O)C1  12.1
C[C@]12C[C@@H](O)C[C@@]1(F)O2  20.2
CC(=C=O)CC(O)CF  30.6

CCCC(=S)CF  0.0
CSC1(F)CCC1  2.9
CC/C(=C/F)SC  4.0
C=CC(CF)SC  5.5
CSC1(CF)CC1  9.0